Calculated barriers (gas phase, no zero-point energy; relative to separate molecules; closed-shell steps only; from a machine-learned potential)

C#CC[C:1]#[CH:2].N[NH2:3]>>C#CC[C:1](=[CH2:2])[NH:3]N
broken N3–H4; formed C1–N3, C2–H4
activation energy 62.5 ± 0.5 kcal/mol

C#C[SH:1].N[NH2:2]>>C#C[S-:1].N[NH3+:2]
broken S1–H3; formed H3–N2
activation energy 5.3 ± 0.4 kcal/mol

Fc1ccc(C#[CH:1])cc1.N[NH2:2]>>N[NH2+:2]/[CH:1]=[C-]\c1ccc(F)cc1
formed C1–N2
activation energy 32.5 ± 0.8 kcal/mol

C#C[c:1]1cc[c:2](F)cc1.N[NH2:3]>>C#C[C@:1]1([NH:3]N)C=C[C@H:2](F)C=C1
broken N3–H4; formed C1–N3, C2–H4
activation energy 64.2 ± 0.8 kcal/mol

C#[C:1]Cl.N[NH2:2]>>[CH-]=[C:1](Cl)[NH2+:2]N
formed C1–N2
activation energy 19.1 ± 0.4 kcal/mol